Calculated reactions, lowest barriers found (electronic energies, gas phase; products apart; closed-shell steps only; machine-learned potential)

Reactant: CN1C[C@@H]2CC[C@H]1C2
Product: CN(C)C1CC=CC1
Reaction energy: 0.50 ± 0.02 eV
Barrier: 3.20 ± 0.09 eV

Reactant: CN1C[C@@H]2CC[C@H]1C2
Product: [CH2-][NH+]1CC2CCC1C2
Reaction energy: 2.40 ± 0.02 eV
Barrier: 3.46 ± 0.02 eV


Reactant: CC(=S)C(=O)CC(C)O
Product: C[C@@H]1CC(=O)[C@@](C)(S)O1
Reaction energy: -0.47 ± 0.03 eV
Barrier: 1.20 ± 0.03 eV

Reactant: CC(=S)C(=O)CC(C)O
Product: C=C1S[C@@]1(O)C[C@@H](C)O
Reaction energy: 0.73 ± 0.03 eV
Barrier: 2.07 ± 0.03 eV

Reactant: CC(=S)C(=O)CC(C)O
Product: CC(=S)[C@@]1(O)C[C@H](C)O1
Reaction energy: 0.47 ± 0.03 eV
Barrier: 2.20 ± 0.03 eV

Reactant: CC(=S)C(=O)CC(C)O
Product: C[C@@H]1CC(=O)[C@@H](C)SO1
Reaction energy: -0.06 ± 0.03 eV
Barrier: 2.55 ± 0.03 eV

Reactant: CC(=S)C(=O)CC(C)O
Product: CC1=C(O)CC(C)OS1
Reaction energy: 0.37 ± 0.03 eV
Barrier: 2.90 ± 0.03 eV

Reactant: CC(=S)C(=O)CC(C)O
Product: CC(=S)/C(O)=C/C(C)O
Reaction energy: 0.10 ± 0.03 eV
Barrier: 3.16 ± 0.03 eV


Reactant: CS[C@@H](S)[Si@]1(O)C[C@H](C)PS1
Product: C[SH+]C([S-])[Si]1(O)CC(C)PS1
Reaction energy: 1.37 ± 0.03 eV
Barrier: 1.62 ± 0.03 eV

Reactant: CS[C@@H](S)[Si@]1(O)C[C@H](C)PS1
Product: CS.C[C@H]1C[Si@@](O)(C=S)SP1
Reaction energy: 1.16 ± 0.03 eV
Barrier: 1.89 ± 0.03 eV

Reactant: CS[C@@H](S)[Si@]1(O)C[C@H](C)PS1
Product: CS[C-](S)[Si]1(O)CC(C)P[SH+]1
Reaction energy: 2.54 ± 0.03 eV
Barrier: 2.94 ± 0.03 eV

Reactant: CS[C@@H](S)[Si@]1(O)C[C@H](C)PS1
Product: CC1C[Si](=O)SP1.CSCS
Reaction energy: 1.84 ± 0.03 eV
Barrier: 2.98 ± 0.03 eV

Reactant: CS[C@@H](S)[Si@]1(O)C[C@H](C)PS1
Product: CSC1[SH+][Si]1([O-])SPC(C)C
Reaction energy: 1.85 ± 0.03 eV
Barrier: 2.99 ± 0.03 eV